Isomers, calculated energies in kcal/mol (electronic energies, gas phase; best shapes found; machine-learned potential, ±0.7 kcal/mol)

C[C@]12CC[C@H](SC1)SC2=O  0.0
CC(=O)[C@]12CS[C@H](CS1)C2  6.7
CC(=O)[C@]12CC[C@H](SC1)S2  8.8
C=C(O)[C@]12CC[C@H](SC1)S2  19.8